Computed activation energies (gas phase, no zero-point energy; machine-learned potential)

**C=C1C(OC)CC1(OC)OC**

| product | barrier (kJ/mol) |
|---|---|
| C=O.COC1=C(C)C(OC)C1 | 202 ± 2 |
| C=O.COC1(OC)CC=C1C | 231 ± 2 |

**COC(O)(C=N)N=O**

| product | barrier (kJ/mol) |
|---|---|
| COC(=O)C=N.N=O | 148 ± 9 |
| C=O.N=C/C(O)=N/O | 174 ± 2 |
| CO.N=CC(=O)N=O | 213 ± 2 |

**C=NCCC(O)(O)/C(C)=N/C**

| product | barrier (kJ/mol) |
|---|---|
| C=NCCC(=O)/C(C)=N/C.O | 225 ± 3 |
| C=NC/C=C(O)/C(C)=N/C.O | 310 ± 3 |
| C/N=C(\C)C(=O)O.C=NCC | 343 ± 3 |

**O=C=C(F)C#C/N=C/O**

| product | barrier (kJ/mol) |
|---|---|
| O=C=C(F)C#CNC=O | 153 ± 3 |

**CNOC1=CCC1(C)S**

| product | barrier (kJ/mol) |
|---|---|
| C=N.CC1(S)CCC1=O | 105 ± 3 |
| CN[C@@H]1C[C@](C)(S)C1=O | 134 ± 9 |
| CNO[C@@]12CC[C@]1(C)S2 | 193 ± 3 |
| C/C=C(/ONC)C(C)=S | 270 ± 3 |
| C=C1CC=C1ONC.S | 275 ± 9 |
| CNOC1=CC=C1C.S | 307 ± 9 |

**C[C@@H]1[C@H](N)[C@@]1(C)ON**

| product | barrier (kJ/mol) |
|---|---|
| CC(=O)C(C)C(N)N | 145 ± 9 |